Easiest reactions found, calculated (electronic energies, gas phase; products apart; closed-shell steps only)

Reactant: N=C1CCSC1
Product: C=CC(=N)CS
Barrier: 69.8 ± 0.4 kcal/mol
Reaction energy: 16.2 ± 0.4 kcal/mol

Reactant: N=C1CCSC1
Product: NC1=CCSC1
Barrier: 70.0 ± 0.4 kcal/mol
Reaction energy: 1.0 ± 0.4 kcal/mol

Reactant: N=C1CCSC1
Product: C1C[C@H]2N[C@H]2S1
Barrier: 72.0 ± 2.0 kcal/mol
Reaction energy: 19.3 ± 0.4 kcal/mol

Reactant: N=C1CCSC1
Product: C=C(N)CC=S
Barrier: 77.9 ± 2.0 kcal/mol
Reaction energy: 18.0 ± 0.4 kcal/mol

Reactant: N=C1CCSC1
Product: CSCCC#N
Barrier: 93.7 ± 0.4 kcal/mol
Reaction energy: 0.9 ± 0.4 kcal/mol

Reactant: N=C1CCSC1
Product: CCSCC#N
Barrier: 97.3 ± 0.5 kcal/mol
Reaction energy: 2.1 ± 0.4 kcal/mol

---

Reactant: CC/C(CN)=C(\C)SN
Product: CC/C(=C/N)C(C)=S.N
Barrier: 61.1 ± 2.1 kcal/mol
Reaction energy: -8.5 ± 0.6 kcal/mol

Reactant: CC/C(CN)=C(\C)SN
Product: CC[C@H]1[C@@H](N)[C@@]1(C)SN
Barrier: 69.1 ± 0.7 kcal/mol
Reaction energy: 6.2 ± 0.6 kcal/mol

Reactant: CC/C(CN)=C(\C)SN
Product: CC[C@]1([C@H](C)SN)CN1
Barrier: 73.3 ± 0.6 kcal/mol
Reaction energy: 9.6 ± 0.6 kcal/mol

Reactant: CC/C(CN)=C(\C)SN
Product: CCC(CN)C(C)=S=N
Barrier: 77.5 ± 0.6 kcal/mol
Reaction energy: 15.4 ± 0.6 kcal/mol